Calculated reaction energies (gas phase, electronic energies; reactants and products apart; closed-shell steps only; machine-learned potential)

CNCC(Cl)(Br)C#COCN

| product | reaction energy (kcal/mol) | kind |
|---|---|---|
| C=N.CNCC(Cl)(Br)C=C=O | -9.3 ± 0.8 |  |
| CNCC(Cl)(Br)C(=C=O)CN | -33.1 ± 0.8 | [1,3] shift of a group |
| CN/C=C(/Br)C#COCN.Cl | 6.3 ± 0.8 | loss of hydrogen chloride |

CC/C=C(\C)C(=C=O)OCBr

| product | reaction energy (kcal/mol) | kind |
|---|---|---|
| CCCC(C)=C=C=O.O=CBr | 5.7 ± 0.8 |  |
| CC/C=C(\C)C#CO.O=CBr | 23.7 ± 0.8 |  |
| CCC/C(C)=C1\OC(Br)C1=O | -14.8 ± 0.8 |  |
| C/C(=C(/C=O)OCBr)C1CC1 | -2.9 ± 0.8 |  |
| C.C=CC(=C)C(=C=O)OCBr | 26.2 ± 0.8 | loss of methane |

CC(C)=COC=C(C)C

| product | reaction energy (kcal/mol) | kind |
|---|---|---|
| C=C(C)[C@@H]1O[C@@H]1C(C)C | 5.4 ± 0.4 |  |

CCC1=C[Si@@H]1C[C@H](C)OC

| product | reaction energy (kcal/mol) | kind |
|---|---|---|
| C=CC.CCC1=C[SiH]1OC | -5.5 ± 0.7 | loss of propene |
| CCC#C[SiH2]CC(C)OC | -9.5 ± 0.7 |  |

C/N=C(/F)C#CC#CN

| product | reaction energy (kcal/mol) | kind |
|---|---|---|
| C=NC(F)=C=CC#CN | 13.3 ± 0.7 | [1,5] hydrogen shift |
| C/N=C(/F)C=C=C=C=N | -2.8 ± 0.6 | [1,5] hydrogen shift |

C1N[C@@H]2S[C@@H]2O1.CPOC(O)F

| product | reaction energy (kcal/mol) | kind |
|---|---|---|
| CP(O[C@H](O)F)S[C@@H]1COCN1 | -35.4 ± 0.8 |  |
| CPO[C@](O)(F)[C@@H]1OCN[C@@H]1S | -23.3 ± 0.8 |  |

CSC1=NCCC1=S

| product | reaction energy (kcal/mol) | kind |
|---|---|---|
| CSC1=NCC=C1S | 0.6 ± 0.6 | [1,3] hydrogen shift |
| CN1CCC(=S)C1=S | -2.9 ± 0.6 | [1,3] shift of a group |
| CSC1=C([S-])CC=[NH+]1 | 19.4 ± 0.6 | [1,2] hydrogen shift |
| CSC1=C(S)CC=N1 | 6.4 ± 0.6 | [1,5] hydrogen shift |
| CSC1=[NH+]CC=C1[S-] | 15.5 ± 0.6 | hydrogen shift |

F[C@@]1(C#CBr)C2=C[C@@H]21

| product | reaction energy (kcal/mol) | kind |
|---|---|---|
| F[C@]12C=C[C@]13C(Br)=C32 | 6.3 ± 0.6 |  |
| FC(C#CBr)=C1C=C1 | -21.5 ± 0.6 | ring opening |

C[SiH](C)CO.F[C@@H]1C[C@H]1Br

| product | reaction energy (kcal/mol) | kind |
|---|---|---|
| Br.C=CC(F)OC[SiH](C)C | -15.7 ± 0.7 |  |
| C[C@@H](F)[C@H](Br)OC[SiH](C)C | -36.0 ± 0.7 |  |
| BrC1CC1.C[Si](C)(F)CO | -57.9 ± 0.7 |  |
| C[C@@H]1C[C@H]1Br.C[SiH](F)CO | -47.5 ± 0.7 |  |

C[C@@](O)(F)[C@H](CBr)CC=O

| product | reaction energy (kcal/mol) | kind |
|---|---|---|
| CC(=O)C(CBr)CC=O.F | 9.3 ± 0.7 | loss of hydrogen fluoride |
| CC(=O)F.O=CCCCBr | 5.9 ± 0.7 |  |
| C.O=CCC(CBr)C(=O)F | 6.3 ± 0.7 | loss of methane |

C#CNC(C)(S)OC

| product | reaction energy (kcal/mol) | kind |
|---|---|---|
| C=C=N.COC(C)=S | -10.4 ± 0.6 |  |
| C#CNC(C)=S.CO | 3.5 ± 0.6 | loss of methanol |
| C#C/N=C(\C)OC.S | 1.5 ± 0.6 | loss of hydrogen sulfide |
| C#CN.COC(C)=S | 3.7 ± 0.6 |  |
| C#C/N=C(/C)OC.S | 7.4 ± 0.6 | loss of hydrogen sulfide |
| C=C(S)OC.C=C=N | 7.5 ± 0.6 |  |
| C#C/N=C(\C)S.CO | 9.3 ± 0.6 | loss of methanol |

N#CN1C[C@@H]2C[C@H]1[C@H]2N

| product | reaction energy (kcal/mol) | kind |
|---|---|---|
| N=C=NCC1CC=C1N | 3.0 ± 0.6 |  |
| N#CN1C=CC([CH-][NH3+])C1 | 51.1 ± 0.7 |  |
| N#CN1CC=CC1[CH-][NH3+] | 42.9 ± 0.7 |  |
| N#CN1CCCC1C=N | -17.7 ± 0.6 |  |